Calculated start, saddle point and product (electronic energies, gas phase; from a machine-learned potential, ±0.6 kcal/mol)

C=C(C=O)C/N=C(\C=O)CC → CCC1=NC=C(C=O)CC1O

22
reactant, positions in Å
C -0.737 -1.806 -2.247
C -1.304 -0.615 -2.025
C -2.390 -0.187 -2.924
O -2.955 0.882 -2.836
C -0.931 0.335 -0.925
N 0.218 -0.160 -0.189
C 0.436 0.178 1.020
C -0.433 1.094 1.845
O -1.123 1.977 1.397
C 1.643 -0.351 1.740
C 2.633 0.767 2.069
H 0.073 -2.167 -1.632
H -1.087 -2.426 -3.062
H -2.663 -0.913 -3.709
H -0.685 1.306 -1.360
H -1.806 0.521 -0.298
H -0.390 0.909 2.934
H 1.323 -0.840 2.665
H 2.105 -1.103 1.106
H 2.981 1.248 1.156
H 3.497 0.373 2.600
H 2.177 1.532 2.697

22
transition state, 50 kcal/mol above the reactant
C -1.153 -1.290 -0.677
C -1.203 -0.267 -1.635
C -2.441 -0.056 -2.430
O -2.560 0.806 -3.270
C -0.286 0.800 -1.526
N 0.965 0.478 -0.872
C 0.833 0.010 0.314
C -0.590 -0.083 0.838
O -1.176 1.058 0.805
C 2.007 -0.346 1.159
C 2.232 0.716 2.238
H -0.226 -1.837 -0.548
H -2.048 -1.887 -0.538
H -3.261 -0.762 -2.217
H -0.227 1.540 -2.312
H -0.960 1.292 -0.536
H -0.903 -0.824 1.570
H 1.831 -1.316 1.630
H 2.881 -0.431 0.515
H 2.473 1.672 1.777
H 3.052 0.429 2.892
H 1.340 0.854 2.849

22
product, -18 kcal/mol relative to the reactant
C -1.273 -1.017 -0.465
C -1.124 -0.174 -1.695
C -2.202 -0.106 -2.699
O -2.140 0.512 -3.738
C 0.011 0.532 -1.857
N 1.112 0.433 -0.992
C 0.905 -0.035 0.188
C -0.497 -0.380 0.673
O -1.138 0.789 1.170
C 2.052 -0.192 1.133
C 1.935 0.745 2.336
H -0.890 -2.027 -0.648
H -2.321 -1.111 -0.174
H -3.117 -0.670 -2.439
H 0.146 1.175 -2.715
H -1.206 1.417 0.444
H -0.441 -1.056 1.524
H 2.075 -1.227 1.483
H 2.971 -0.000 0.581
H 1.930 1.784 2.010
H 2.779 0.600 3.008
H 1.018 0.568 2.894

Changing bonds at start, saddle and product (Å; atoms numbered as listed): C5–H16 1.09, 1.30, 2.75; C1–C8 5.02, 2.02, 1.52; O9–H16 2.34, 1.38, 0.96


CNN/C=C\N → CN.N=CC=N (loss of methylamine)

15
reactant, positions in Å
C 1.241 0.781 1.748
N 0.302 0.594 0.648
N -0.084 -0.826 0.638
C -1.177 -1.036 -0.273
C -1.168 -0.624 -1.550
N -0.098 0.018 -2.152
H 0.870 0.368 2.688
H 1.440 1.844 1.858
H 2.179 0.286 1.501
H -0.563 1.065 0.893
H 0.734 -1.289 0.247
H -2.026 -1.571 0.120
H -2.017 -0.839 -2.184
H 0.448 0.560 -1.495
H -0.323 0.518 -2.993

15
transition state, 29 kcal/mol above the reactant
C 1.317 0.905 1.436
N 0.100 0.660 0.682
N -0.275 -0.980 0.654
C -1.297 -1.156 -0.265
C -1.065 -0.742 -1.577
N 0.048 -0.092 -1.882
H 1.202 0.509 2.441
H 1.545 1.969 1.474
H 2.133 0.390 0.936
H -0.732 1.079 1.073
H 0.595 -1.212 0.168
H -2.264 -1.450 0.106
H -1.831 -0.942 -2.327
H 0.190 0.790 -0.360
H 0.093 0.119 -2.869

15
product, -13 kcal/mol relative to the reactant
C 1.722 0.968 1.173
N 0.311 1.340 1.099
N -1.098 -1.481 0.773
C -1.330 -1.851 -0.420
C -1.141 -1.046 -1.660
N -0.647 0.129 -1.636
H 2.028 0.916 2.215
H 2.399 1.649 0.651
H 1.848 -0.025 0.745
H 0.154 2.234 1.541
H -0.750 -0.516 0.825
H -1.710 -2.857 -0.583
H -1.452 -1.532 -2.586
H 0.021 1.410 0.133
H -0.599 0.512 -2.576

Changing bonds at start, saddle and product (Å; atoms numbered as listed): N2–N3 1.47, 1.68, 3.17; N6–H14 1.01, 1.77, 2.28; N2–H14 2.15, 1.05, 1.01